Calculated reactions, lowest barriers found (gas phase, no zero-point energy; products apart; closed-shell steps only)

{"reactant": "CC#CC(Br)=C=C(C)N=O", "reactions_kcal_mol": [{"product": "CC([O-])=C=C(Br)C1=[N+]=C1C", "barrier": 44.3, "reaction_energy": -5.6, "error": 0.7}, {"product": "C=C(N=O)C1=C(Br)C/1=C\\C", "barrier": 55.1, "reaction_energy": 10.5, "error": 0.7}, {"product": "CC#C/C(Br)=C1/C/C1=N\\O", "barrier": 57.5, "reaction_energy": 2.3, "error": 2.1}, {"product": "C=CC1=C(Br)C/1=C(\\C)N=O", "barrier": 77.8, "reaction_energy": -3.3, "error": 0.8}]}

* * *

{"reactant": "C#CC(=C=CS)C(S)CC", "reactions_kcal_mol": [{"product": "C=C1C(C=S)=C1C(S)CC", "barrier": 30.4, "reaction_energy": 2.4, "error": 0.7}, {"product": "C#C/C(=C\\C=S)C(S)CC", "barrier": 44.7, "reaction_energy": -19.5, "error": 0.7, "type": "[1,3] hydrogen shift"}, {"product": "C=C=C=C=CS.CCC=S", "barrier": 46.4, "reaction_energy": 26.0, "error": 0.7}, {"product": "CCC1SC=C=C1/C=C/S", "barrier": 69.6, "reaction_energy": 0.7, "error": 2.1}]}

* * *

{"reactant": "CC1(F)CCC1=C=C=O", "reactions_kcal_mol": [{"product": "C=C(F)CCC#CC=O", "barrier": 51.0, "reaction_energy": 1.6, "error": 0.6}, {"product": "C=C1CCC1=C=C=O.F", "barrier": 63.2, "reaction_energy": 14.9, "error": 0.7, "type": "loss of hydrogen fluoride"}, {"product": "CC1=CCC1=C=C=O.F", "barrier": 64.0, "reaction_energy": 13.7, "error": 0.6, "type": "loss of hydrogen fluoride"}]}

* * *

{"reactant": "COC(N)(O)C#CN", "reactions_kcal_mol": [{"product": "CO.NC#CC(N)=O", "barrier": 35.2, "reaction_energy": -3.4, "error": 0.6, "type": "loss of methanol"}, {"product": "COC(=O)C#CN.N", "barrier": 37.6, "reaction_energy": -6.5, "error": 0.6, "type": "loss of ammonia"}, {"product": "C#CN.COC(N)=O", "barrier": 47.0, "reaction_energy": -11.0, "error": 0.6}, {"product": "C=O.NC=C=C(N)O", "barrier": 49.2, "reaction_energy": 11.6, "error": 0.6, "type": "loss of formaldehyde"}, {"product": "CO.N=C(O)C#CN", "barrier": 49.2, "reaction_energy": 9.3, "error": 0.6, "type": "loss of methanol"}, {"product": "COC(N)=C=C=N.O", "barrier": 53.4, "reaction_energy": 5.2, "error": 0.6, "type": "loss of water"}, {"product": "COC(N)=C=C(N)O", "barrier": 54.0, "reaction_energy": -4.8, "error": 0.6, "type": "[1,3] shift of a group"}]}

* * *

{"reactant": "CC1(c2ccc(C(F)(F)F)cc2)OCCO1", "reactions_kcal_mol": [{"product": "C=C(OCCO)c1ccc(C(F)(F)F)cc1", "barrier": 66.9, "reaction_energy": 13.3, "error": 1.1}]}

* * *

{"reactant": "C[C@@H]1C[C@@]2(O)CC=C1O2", "reactions_kcal_mol": [{"product": "C[C@@H]1C[C@]2(O)C[C@H]2C1=O", "barrier": 37.9, "reaction_energy": 10.5, "error": 0.4, "type": "[1,3] shift of a group"}, {"product": "CC(C)C1=CCC(=O)O1", "barrier": 69.7, "reaction_energy": -62.4, "error": 0.4}]}

* * *

{"reactant": "NC[SiH](F)CCl", "reactions_kcal_mol": [{"product": "C[Si](F)(Cl)CN", "barrier": 56.2, "reaction_energy": -46.3, "error": 0.4}, {"product": "[NH3+]C[Si-](F)CCl", "barrier": 59.1, "reaction_energy": 40.9, "error": 0.4, "type": "[1,3] hydrogen shift"}, {"product": "NC[SiH](Cl)CF", "barrier": 63.6, "reaction_energy": 19.9, "error": 0.4}, {"product": "C[Si](N)(F)CCl", "barrier": 73.3, "reaction_energy": -40.8, "error": 0.5}, {"product": "F[Si]1(CCl)CN1.[H][H]", "barrier": 75.1, "reaction_energy": 36.3, "error": 0.4, "type": "loss of hydrogen"}, {"product": "N[SiH](CF)CCl", "barrier": 75.7, "reaction_energy": 26.1, "error": 0.5}, {"product": "C=[Si](F)CN.Cl", "barrier": 83.4, "reaction_energy": 40.9, "error": 2.2, "type": "loss of hydrogen chloride"}]}

* * *

{"reactant": "C=CC#CSC#N", "reactions_kcal_mol": [{"product": "N#CCC=C=C=S", "barrier": 54.8, "reaction_energy": -9.6, "error": 0.5, "type": "[1,5] shift of a group"}, {"product": "C=CC1=[C-][S+]1C#N", "barrier": 54.8, "reaction_energy": 38.5, "error": 0.5}, {"product": "C1=CCN=C2SC=12", "barrier": 66.0, "reaction_energy": 61.6, "error": 0.6}, {"product": "C=C=C=C1SC1=N", "barrier": 68.8, "reaction_energy": 26.1, "error": 0.5}]}